Lowest calculated barriers found (gas phase, electronic energies; relative to separate molecules)

**C=CC=C.CC(=O)OC1C=CCC1**
* C=C[C@H](C)[C@@H]1C=C(OC(C)=O)CC1, activation energy 1.73 ± 0.02 eV, energy change -0.85 ± 0.02 eV

* * *

**C=CC=C.COCC1C=CCC1**
* C=C[C@H](C)[C@H]1C=CC[C@@H]1COC, activation energy 1.57 ± 0.02 eV, energy change -0.98 ± 0.02 eV
* C=C[C@H](C)[C@@H](OC)[C@H]1C=CCC1, activation energy 4.06 ± 0.02 eV, energy change -0.91 ± 0.02 eV

* * *

**C#CC1C=CCC1.C=CC=C**
* C1=CCC(C2C=CCC2)=CC1, activation energy 1.06 ± 0.02 eV, energy change -2.56 ± 0.02 eV
* C#C[C@H]1CC[C@@H]2CC=CC[C@@H]21, activation energy 1.12 ± 0.02 eV, energy change -1.85 ± 0.02 eV
* C=CCCC=C=C1C=CCC1, activation energy 1.24 ± 0.02 eV, energy change -1.19 ± 0.02 eV
* C=C=CCC(=C)C1C=CCC1, activation energy 1.96 ± 0.02 eV, energy change -1.02 ± 0.02 eV
* C#C[C@H]1C=CC[C@@H]1[C@H](C)C=C, activation energy 2.40 ± 0.09 eV, energy change -0.97 ± 0.02 eV
* C/C=C/CC#CC1C=CCC1, activation energy 2.73 ± 0.02 eV, energy change -1.10 ± 0.02 eV

* * *

**C=CC=C.ClCC1C=CCC1**
* C=C[C@H](C)[C@@H]1C=C(CCl)CC1, activation energy 1.57 ± 0.03 eV, energy change -0.98 ± 0.03 eV
* C=C[C@H](C)[C@H]1C=CC[C@@H]1CCl, activation energy 1.61 ± 0.03 eV, energy change -0.97 ± 0.03 eV

* * *

**C=C(C)C1C=CCC1.C=CC=C**
* C=CC(C)C/C(C)=C1\C=CCC1, activation energy 1.39 ± 0.02 eV, energy change -1.18 ± 0.02 eV

* * *

**C=CC=C.CC#CC1C=CCC1**
* CC#C[C@H]1CC[C@H]2CC=CC[C@H]21, activation energy 0.97 ± 0.02 eV, energy change -1.83 ± 0.02 eV
* CC#C[C@H]1CC[C@@H]2CC=CC[C@@H]21, activation energy 1.12 ± 0.02 eV, energy change -1.84 ± 0.02 eV
* CC1=C(C2C=CCC2)CC=CC1, activation energy 1.15 ± 0.02 eV, energy change -2.40 ± 0.02 eV
* C=CCCC(C)=C=C1C=CCC1, activation energy 1.28 ± 0.02 eV, energy change -1.12 ± 0.02 eV
* C=C[C@H](C)[C@H]1C=C(C#CC)CC1, activation energy 1.55 ± 0.03 eV, energy change -1.16 ± 0.02 eV